Computed reactions and their energies (electronic energies, gas phase; reactants and products apart; closed-shell steps only)

Start: CCSCCCC(N)=O

| product | reaction energy (kJ/mol) | kind |
|---|---|---|
| CCSCCCC(=N)O | 47 ± 3 | [1,3] hydrogen shift |
| CCSCC/C=C(/N)O | 104 ± 3 | [1,3] hydrogen shift |
| CCCSCC.N=C=O | 72 ± 3 | loss of isocyanic acid |


Start: C=C1NN=C=C2CNC(Cl)N12

| product | reaction energy (kJ/mol) | kind |
|---|---|---|
| C=C([NH-])[N+]1=C(C#N)CNC1Cl | -87 ± 9 | ring opening |


Start: C=CC(=O)C(=O)C(=C)N

| product | reaction energy (kJ/mol) | kind |
|---|---|---|
| C=C1[NH2+]CC=C([O-])C1=O | 162 ± 3 | ring closure (ring of 6) |
| [NH2+]=C1CCC=C([O-])C1=O | 57 ± 9 | ring closure (ring of 6) |
| C=CC1(O)CC(=N)C1=O | 75 ± 3 |  |
| C=CC(=O)C(=O)C(C)=N | 4 ± 3 | [1,3] hydrogen shift |
| C=C1NCC=C(O)C1=O | -49 ± 3 |  |


Start: C=C(O)C(=O)/C(N)=C/O

| product | reaction energy (kJ/mol) | kind |
|---|---|---|
| C=C([O-])C(=O)C(=[NH2+])CO | 164 ± 9 | [1,5] hydrogen shift |


Start: C=CPC1(N)CC1

| product | reaction energy (kJ/mol) | kind |
|---|---|---|
| C=C[P-]C1([NH3+])CC1 | 174 ± 2 | [1,3] hydrogen shift |
| CC=P.N=C1CC1 | 139 ± 2 |  |
| C=C/P=C(\N)CC | -67 ± 2 |  |
| C1CPC2(CC2)N1 | -41 ± 2 |  |
| CC=P.NC1=CC1 | 194 ± 2 |  |
| C=CPC1([NH3+])[CH-]C1 | 286 ± 2 | [1,3] hydrogen shift |
| C=CPC(=N)CC | -42 ± 2 |  |
| CC1NC2(CC2)P1 | 26 ± 2 |  |


Start: C=P.N[SiH2]Cl

| product | reaction energy (kJ/mol) | kind |
|---|---|---|
| NPC[SiH2]Cl | -72 ± 1 |  |
| CP[SiH](N)Cl | -166 ± 1 | addition |
| N[SiH2]CPCl | -55 ± 1 |  |
| CPN[SiH2]Cl | -137 ± 1 | addition |
| PCN[SiH2]Cl | -62 ± 1 | addition |
| N[SiH2]PCCl | 21 ± 1 |  |


Start: C/C(N)=C\N1NC1(C)N=O

| product | reaction energy (kJ/mol) | kind |
|---|---|---|
| CC(N)=C=NC(C)(N)N=O | -81 ± 3 |  |
| C=C(N=O)N/N=C/C(C)N | -55 ± 3 |  |
| C=C(N)/C=N/NC(C)N=O | -61 ± 3 |  |


Start: CC(=O)CC/C(=C\O)ON

| product | reaction energy (kJ/mol) | kind |
|---|---|---|
| CC(=O)CCC(C=O)ON | -20 ± 3 | [1,3] hydrogen shift |
| C=C(O)CC/C(=C\O)ON | 66 ± 3 | [1,3] hydrogen shift |